Easiest reactions found, calculated (gas phase, electronic energies; reactants and products apart)

Start: C#N.C=C=CC(C)C
1. C=C(C=N)C=C(C)C; activation energy 28.9 ± 0.6 kcal/mol   reaction energy -26.5 ± 0.6 kcal/mol  (addition)
2. CC(C)C#CCC=N; activation energy 32.4 ± 0.6 kcal/mol   reaction energy -11.2 ± 0.6 kcal/mol  (addition)
3. C#CC(C=N)C(C)C; activation energy 35.2 ± 0.6 kcal/mol   reaction energy -7.0 ± 0.6 kcal/mol  (addition)
4. C=NCC#CC(C)C; activation energy 41.7 ± 0.6 kcal/mol   reaction energy -2.1 ± 0.6 kcal/mol  (addition)
5. C#CC(N=C)C(C)C; activation energy 42.4 ± 0.6 kcal/mol   reaction energy +0.1 ± 0.6 kcal/mol  (addition)
6. [C-]#[N+]/C(C)=C/C(C)C; activation energy 61.6 ± 0.6 kcal/mol   reaction energy -22.2 ± 0.6 kcal/mol  (addition)
7. [C-]#[N+]C(=C)CC(C)C; activation energy 64.2 ± 0.6 kcal/mol   reaction energy -21.4 ± 0.6 kcal/mol  (addition)

Start: C#N.C=C=Cc1ccc(OC)cc1
1. C=C1C=NC2C=C(OC)C=CC2=C1; activation energy 26.1 ± 0.9 kcal/mol   reaction energy -16.1 ± 0.9 kcal/mol  ([4+2] cycloaddition)
2. C#CC(C=N)c1ccc(OC)cc1; activation energy 35.1 ± 0.9 kcal/mol   reaction energy -3.7 ± 0.9 kcal/mol  (addition)
3. C=C1C=C2C=CC(OC)=CC2C=N1; activation energy 35.7 ± 0.9 kcal/mol   reaction energy -16.1 ± 0.9 kcal/mol  ([4+2] cycloaddition)
4. C#CC(N=C)c1ccc(OC)cc1; activation energy 44.1 ± 0.9 kcal/mol   reaction energy +4.8 ± 0.9 kcal/mol  (addition)
5. C=C=C[C@@H]1C=C[C@](C#N)(OC)C=C1; activation energy 55.8 ± 0.9 kcal/mol   reaction energy +16.9 ± 0.9 kcal/mol  (addition)

Start: C#N.C=C=COc1ccccc1
1. C=C=CO[C@@]12C=C[C@@H](C=C1)C=N2; activation energy 41.4 ± 0.8 kcal/mol   reaction energy +21.2 ± 0.9 kcal/mol  ([4+2] cycloaddition)
2. [C-]#[N+]C(C=C)Oc1ccccc1; activation energy 43.0 ± 0.9 kcal/mol   reaction energy -19.9 ± 0.8 kcal/mol  (addition)
3. C=C=CO[C@@]12C=C[C@@H](C=C1)N=C2; activation energy 46.4 ± 0.9 kcal/mol   reaction energy +24.1 ± 0.9 kcal/mol  ([4+2] cycloaddition)

Start: C#N.C=C=CP(C)C
1. CP(C)C#CCC=N; activation energy 32.0 ± 0.6 kcal/mol   reaction energy -12.5 ± 0.6 kcal/mol  (addition)
2. C#CC(C=N)P(C)C; activation energy 34.2 ± 0.6 kcal/mol   reaction energy -7.6 ± 0.6 kcal/mol  (addition)
3. C#CC(N=C)P(C)C; activation energy 44.6 ± 0.6 kcal/mol   reaction energy +2.3 ± 0.6 kcal/mol  (addition)
4. C#CC/C=N\P(C)C; activation energy 56.4 ± 0.6 kcal/mol   reaction energy -7.6 ± 0.6 kcal/mol
5. C=C=C(C=N)P(C)C; activation energy 86.1 ± 0.7 kcal/mol   reaction energy -12.4 ± 0.6 kcal/mol  (addition)

Start: C=C=CCN.F
1. C/C(F)=C/CN; activation energy 42.9 ± 0.4 kcal/mol   reaction energy -28.0 ± 0.4 kcal/mol  (addition)
2. C=CC(F)CN; activation energy 47.0 ± 0.4 kcal/mol   reaction energy -25.0 ± 0.5 kcal/mol  (addition)
3. C=C(F)CCN; activation energy 47.9 ± 0.4 kcal/mol   reaction energy -27.1 ± 0.4 kcal/mol  (addition)
4. NC/C=C/CF; activation energy 52.5 ± 0.4 kcal/mol   reaction energy -22.3 ± 0.4 kcal/mol  (addition)
5. NC/C=C\CF; activation energy 53.8 ± 0.4 kcal/mol   reaction energy -20.4 ± 0.4 kcal/mol  (addition)

Start: C=C=CCC(=O)O.F
1. C=C=CCC(O)(O)F; activation energy 32.5 ± 0.6 kcal/mol   reaction energy -1.1 ± 0.6 kcal/mol  (addition)
2. C=C=CCC(=O)F.O; activation energy 37.8 ± 0.6 kcal/mol   reaction energy +5.9 ± 0.6 kcal/mol
3. C/C(F)=C\CC(=O)O; activation energy 46.9 ± 0.6 kcal/mol   reaction energy -27.5 ± 0.6 kcal/mol  (addition)
4. C=C(F)CCC(=O)O; activation energy 49.2 ± 0.6 kcal/mol   reaction energy -27.8 ± 0.6 kcal/mol  (addition)
5. C=CC(F)CC(=O)O; activation energy 51.1 ± 0.6 kcal/mol   reaction energy -24.4 ± 0.6 kcal/mol  (addition)
6. O=C(O)C/C=C/CF; activation energy 52.9 ± 0.6 kcal/mol   reaction energy -22.8 ± 0.6 kcal/mol  (addition)